Lowest calculated barriers found (gas phase, electronic energies; products apart, ions in contact; closed-shell steps only; from a machine-learned potential)

Start: C=CN/C=C/C(C)O

| product | barrier (kcal/mol) | reaction energy (kcal/mol) |
|---|---|---|
| C/C=N/C=C/C(C)O | 65.0 ± 0.6 | -3.9 ± 0.6 |
| C#CC(C)O.CC=N | 72.2 ± 0.6 | 34.5 ± 0.6 |
| C[C@@H](O)[C@@H]1C=NCC1 | 77.7 ± 0.6 | -17.5 ± 0.6 |
| C[C@@H](O)[C@H]1CC=NC1 | 78.4 ± 0.6 | -17.4 ± 0.6 |
| C.C=CN/C=C/C=O | 87.9 ± 2.1 | 4.5 ± 0.6 |

* * *

Start: COc1ccc(BCC(N)=O)cc1

| product | barrier (kcal/mol) | reaction energy (kcal/mol) |
|---|---|---|
| COC1=C[C@@H]2OC(=N)CB[C@H]2C=C1 | 83.2 ± 0.9 | 43.8 ± 0.9 |
| CBc1ccc(OC)cc1.N=C=O | 83.5 ± 0.9 | 16.0 ± 0.9 |

* * *

Start: O=NCCC(=O)O

| product | barrier (kcal/mol) | reaction energy (kcal/mol) |
|---|---|---|
| OC1(O)CC=NO1 | 41.5 ± 0.5 | -7.6 ± 0.5 |
| O=[NH+]C/C=C(/[O-])O | 46.1 ± 0.5 | 32.5 ± 0.5 |
| OC1=CCN(O)O1 | 59.3 ± 0.5 | 41.8 ± 0.5 |
| O=C(O)C/C=N/O | 63.3 ± 0.5 | -13.9 ± 0.5 |
| O=C1CCN(O)O1 | 67.0 ± 0.5 | 16.3 ± 0.5 |
| CCN=O.O=C=O | 78.5 ± 0.5 | -5.2 ± 0.5 |

* * *

Start: CC(=O)C(CCl)N=O

| product | barrier (kcal/mol) | reaction energy (kcal/mol) |
|---|---|---|
| CC(=O)O/N=C\CCl | 42.7 ± 0.6 | -22.1 ± 0.6 |
| C=C=O.O/N=C\CCl | 45.0 ± 0.6 | 11.4 ± 0.6 |
| C=C=O.O/N=C/CCl | 45.7 ± 0.6 | 11.0 ± 0.6 |
| CC(=O)/C(CCl)=N\O | 54.8 ± 0.6 | -16.8 ± 0.6 |
| C=C(N=O)C(C)=O.Cl | 58.9 ± 0.6 | 15.7 ± 0.6 |

* * *

Start: COC(=O)COP(=O)([O-])O

| product | barrier (kcal/mol) | reaction energy (kcal/mol) |
|---|---|---|
| CO/C([O-])=C/OP(=O)(O)O | 21.9 ± 0.7 | 15.8 ± 0.7 |
| CO/C([O-])=C\OP(=O)(O)O | 30.1 ± 0.7 | 22.8 ± 0.7 |
| COC1(O)COP(=O)([O-])O1 | 44.0 ± 0.7 | 4.0 ± 0.7 |
| CO.O=C1COP(=O)([O-])O1 | 48.6 ± 0.7 | -7.0 ± 0.7 |
| COP(=O)(O)OCC(=O)[O-] | 70.1 ± 0.7 | 8.6 ± 0.7 |
| CO/C(O)=C\OP(=O)([O-])O | 79.1 ± 0.7 | 27.7 ± 0.7 |

* * *

Start: COC(CCl)N=O

| product | barrier (kcal/mol) | reaction energy (kcal/mol) |
|---|---|---|
| COC(Cl)CN=O | 42.5 ± 2.1 | -2.6 ± 0.5 |
| C=O.O/N=C/CCl | 46.5 ± 0.5 | -4.2 ± 0.5 |
| CN=O.O=CCCl | 57.5 ± 0.5 | 6.1 ± 0.5 |
| CO/C(CCl)=N/O | 62.2 ± 0.5 | -21.6 ± 0.5 |
| C=C(N=O)OC.Cl | 63.2 ± 0.6 | 11.9 ± 0.5 |